Calculated reaction energies (gas phase, electronic energies; reactants and products apart; closed-shell steps only)

product, reaction energy (kJ/mol)

From CC1C=CC(=O)CO1
C/C=C\C=C=O.C=O	149 ± 1
CC1C=C=C(O)CO1	210 ± 1
O=C1CO[C@@H]2C[C@H]1C2	52 ± 1
C/C=C/CC(=O)C=O	33 ± 1
CC1=CC=C(O)CO1	22 ± 1
OC1=C[C@H]2C[C@H]2OC1	98 ± 1

From CS[C@H]1C(Cl)=C1[C@H](O)Cl
CSC1C(Cl)=C1C=O.Cl	37 ± 3
C=S.O[C@H](Cl)[C@@H]1C=C1Cl	108 ± 3
CS.O/C(Cl)=C1C=C/1Cl	142 ± 3

From C=CO.COP(=O)(OC)OC
C=COP(O)(OC)(OC)OC	43 ± 3
COP(O)(/C=C\O)(OC)OC	82 ± 3

From C=C(C)/C=N/C(C)=N\O
C=C(C)/C=[NH+]/C(C)=N\[O-]	90 ± 3
C=C(C)C/N=C(/C)N=O	108 ± 9

From CC1(C#CF)OC1=O
CC(=O)C#CF.[C-]#[O+]	-63 ± 2
CC1=C=C(F)OC1=O	-54 ± 2
C=C(C#CF)C(=O)O	-112 ± 2

From OC#CC(O)(O)CF
O.O=C=C=C(O)CF	-50 ± 2
O.O=C(C#CO)CF	31 ± 2
O=C=CC(O)(O)CF	-142 ± 2
C#CO.O=C(O)CF	5 ± 2
F.O=C(C#CO)CO	11 ± 2
O/C(F)=C1/CC1(O)O	-23 ± 2

From C[NH+]([BH-]1CSC1=O)C(S)CBr
CN(BCSC=O)C(S)CBr	-24 ± 3
C[NH+]([BH-]1CS1)C(S)CBr.[C-]#[O+]	20 ± 3
C/[N+](=C/CBr)[BH-]1CSC1=O.S	70 ± 3
C=[BH-][NH+](C)C(S)CBr.O=C=S	85 ± 3
CNBCSC(=O)C(S)CBr	-65 ± 3
C[NH+]1[BH-](CSC=O)C1(S)CBr	54 ± 3

From C=C(C)C#CCC(C)OC
C=C=CC(=C)C.C=COC	96 ± 2
CO[C@H]1CC#C[C@@H](C)CC1	32 ± 2
COC1CC=C=C(C)CC1	-2 ± 2